Computed reactions, easiest found (gas phase, electronic energies; products apart; from a machine-learned potential)

Start: NC/C(N)=C(\F)C(O)Cl
- Cl.N=C(CN)/C(F)=C/O: energy change 13 ± 1 kcal/mol, barrier 14 ± 1 kcal/mol  (loss of hydrogen chloride)
- Cl.NC/C(N)=C(\F)C=O: energy change 2 ± 1 kcal/mol, barrier 18 ± 1 kcal/mol  (loss of hydrogen chloride)
- N=C(CN)/C(F)=C\Cl.O: energy change 16 ± 1 kcal/mol, barrier 54 ± 1 kcal/mol  (loss of water)


Start: OC#C/N=C\Br
- Br.[C-]#[N+]C#CO: energy change 24 ± 1 kcal/mol, barrier 41 ± 1 kcal/mol  (loss of hydrogen bromide)
- [O-]C=C=[N+]=CBr: energy change -1 ± 1 kcal/mol, barrier 58 ± 1 kcal/mol  ([1,2] hydrogen shift)


Start: C/N=C1/CN(C)C2(CC2)C1=S
- C=NC1=C(S)C2(CC2)N(C)C1: energy change 2 ± 1 kcal/mol, barrier 29 ± 1 kcal/mol  ([1,5] hydrogen shift)
- C=[N+]1CC(NC)=C([S-])C12CC2: energy change 24 ± 2 kcal/mol, barrier 58 ± 2 kcal/mol  ([1,5] hydrogen shift)
- C=[NH+]C1=C([S-])C2(CC2)N(C)C1: energy change 6 ± 1 kcal/mol, barrier 60 ± 1 kcal/mol  ([1,2] hydrogen shift)
- CNC1=CN(C)C2(CC2)C1=S: energy change -16 ± 1 kcal/mol, barrier 71 ± 1 kcal/mol  ([1,3] hydrogen shift)


Start: C/N=C1\NCN1COC
- C=[N+](COC)/C([NH-])=N/C: energy change 22 ± 1 kcal/mol, barrier 46 ± 1 kcal/mol  (ring opening)
- C=[NH+]/C(=N\C)[N-]COC: energy change 35 ± 1 kcal/mol, barrier 49 ± 1 kcal/mol  (ring opening)
- C=N.CN=C=NCOC: energy change 21 ± 1 kcal/mol, barrier 50 ± 1 kcal/mol  (retro-[2+2] cycloaddition)
- C=NCN/C(=N\C)OC: energy change -10 ± 1 kcal/mol, barrier 62 ± 1 kcal/mol
- C=O.CN(C)C1=NCN1: energy change 16 ± 1 kcal/mol, barrier 81 ± 1 kcal/mol  (loss of formaldehyde)


Start: C[C@@H]1C[C@@H](S)[C@]1(C)C=O
- C/C(=C\O)C(C)CC=S: energy change 6 ± 1 kcal/mol, barrier 35 ± 1 kcal/mol
- C=CCC(S)/C(C)=C\O: energy change 7 ± 1 kcal/mol, barrier 43 ± 1 kcal/mol
- C/C(C=O)=C\S.C=CC: energy change 16 ± 1 kcal/mol, barrier 57 ± 2 kcal/mol  (retro-[2+2] cycloaddition)
- C[C@H](CC=S)[C@@H](C)C=O: energy change -1 ± 1 kcal/mol, barrier 65 ± 1 kcal/mol
- CC(C)C(C)(C=O)C=S: energy change -1 ± 1 kcal/mol, barrier 68 ± 1 kcal/mol
- C[C@@H]1C=C[C@]1(C)C=O.S: energy change 26 ± 1 kcal/mol, barrier 77 ± 1 kcal/mol  (loss of hydrogen sulfide)


Start: CC[C@@]1(S)CC(=N)C[C@H]1C
- CC[C@@]12C[C@@](N)(C[C@H]1C)S2: energy change 4 ± 1 kcal/mol, barrier 40 ± 1 kcal/mol
- CCC1=CC(=N)CC1C.S: energy change 13 ± 1 kcal/mol, barrier 59 ± 1 kcal/mol  (loss of hydrogen sulfide)
- C/C=C1\CC(=N)CC1C.S: energy change 19 ± 1 kcal/mol, barrier 65 ± 1 kcal/mol  (loss of hydrogen sulfide)
- CCC(=S)C(C)CC(C)=N: energy change 10 ± 1 kcal/mol, barrier 76 ± 2 kcal/mol
- CC[C@]1(C)SC(=N)C[C@H]1C: energy change -8 ± 1 kcal/mol, barrier 89 ± 1 kcal/mol
- CC[C@](C)(S)[C@H](C)CC#N: energy change 0 ± 1 kcal/mol, barrier 95 ± 1 kcal/mol